Easiest reactions found, calculated (gas phase, no zero-point energy; reactants and products apart)

{
  "reactant": "CS(=O)(=O)PCCN",
  "reactions_kcal_mol": [
    {
      "product": "CS(=O)(O)=PCCN",
      "barrier": 44,
      "reaction_energy": 27,
      "error": 1,
      "type": "[1,3] hydrogen shift"
    },
    {
      "product": "CS1(=O)(O)NCCP1",
      "barrier": 51,
      "reaction_energy": 40,
      "error": 1
    },
    {
      "product": "C=C.CS(=O)([O-])=[PH]=[NH2+]",
      "barrier": 54,
      "reaction_energy": 15,
      "error": 1,
      "type": "loss of ethylene"
    },
    {
      "product": "C=S(=O)(O)PCCN",
      "barrier": 61,
      "reaction_energy": 46,
      "error": 1,
      "type": "[1,3] hydrogen shift"
    },
    {
      "product": "C=CN.CS(=O)(O)=P",
      "barrier": 72,
      "reaction_energy": 50,
      "error": 1
    }
  ]
}

{
  "reactant": "CPCCl",
  "reactions_kcal_mol": [
    {
      "product": "C=[PH](C)Cl",
      "barrier": 51,
      "reaction_energy": 7,
      "error": 1,
      "type": "[1,2] shift of a group"
    },
    {
      "product": "CP(C)Cl",
      "barrier": 58,
      "reaction_energy": -24,
      "error": 1
    },
    {
      "product": "CCPCl",
      "barrier": 64,
      "reaction_energy": -16,
      "error": 1
    }
  ]
}

{
  "reactant": "CC#C/N=C/P.N#CC(Br)Br",
  "reactions_kcal_mol": [
    {
      "product": "CC1=C=NC(P)N=C1C(Br)Br",
      "barrier": 25,
      "reaction_energy": -10,
      "error": 1,
      "type": "[4+2] cycloaddition"
    },
    {
      "product": "CC1=C=NC(P)C(C(Br)Br)=N1",
      "barrier": 27,
      "reaction_energy": -4,
      "error": 1,
      "type": "[4+2] cycloaddition"
    },
    {
      "product": "C=C=C(/N=C/P)C(=N)C(Br)Br",
      "barrier": 31,
      "reaction_energy": -18,
      "error": 1,
      "type": "addition"
    }
  ]
}

{
  "reactant": "C[C@@H]1C[C@@]12NO2.[BH2-]1C2NCC[S+]12",
  "reactions_kcal_mol": [
    {
      "product": "C=CC.N=C=O.[BH2-]1C=[NH+]CCS1",
      "barrier": 17,
      "reaction_energy": -74,
      "error": 2,
      "type": "loss of isocyanic acid"
    }
  ]
}